Calculated relative energies of isomers, kcal/mol (gas phase, electronic energies; best shapes found; ±0.5 kcal/mol)

NOCC(=O)O  0
NOC(=O)CO  2
OCC1(O)NO1  23
NO/C(O)=C\O  28
O=C(CO)[NH2+][O-]  31